Computed activation energies (gas phase, no zero-point energy; relative to separate molecules; closed-shell steps only)

{"reactant": "Cn1occoo1.N=C=C(O)Br", "reactions_kcal_mol": [{"product": "CN1OCC(C(=N)C(=O)Br)OO1", "barrier": 19.3, "error": 0.9, "type": "addition"}]}

{"reactant": "N[C@@]1(C2=COO2)C[C@H]1Cl", "reactions_kcal_mol": [{"product": "N[C@@]1(C(=O)C=O)C[C@H]1Cl", "barrier": 11.6, "error": 2.1, "type": "ring opening"}]}

{"reactant": "CS[C@@H](Br)[C@@](F)(ON)O[SiH2]N", "reactions_kcal_mol": [{"product": "CSC[C@@](F)(ON)O[Si@@H](N)Br", "barrier": 43.5, "error": 0.8}, {"product": "CS/C(Br)=C(/F)ON.N[SiH2]O", "barrier": 71.2, "error": 0.8}]}